Computed reactions, easiest found (gas phase, electronic energies; relative to the pair in contact; products in contact; closed-shell steps only; ±0.6 kcal/mol)

# C[Si](C)(C)/C=C\C#N.[Br-]

| product | barrier (kcal/mol) | reaction energy (kcal/mol) |
|---|---|---|
| C[Si](C)(C)/C=C/Br.[C-]#N | 68.6 | +41.2 |
| Br.C#C[Si](C)(C)C.[C-]#N | 70.4 | +65.7 |